Addition: 15 computed examples (electronic energies, gas phase; relative to separate molecules; closed-shell steps only; ±4 kJ/mol)

barrier, reaction energy in kJ/mol
CC1N=C(O)S1.O/C=C/C1NO1>>CC1=N[C@](O)([C@@H](CO)[C@@H]2NO2)S1  174  -84
C=CCCSS.NN=C=CCO>>N/N=C\C(CO)C/C=C/CSS  148  -150
C/N=c1/onc(F)s1.C=C1PCCS1>>C=N[C@]1([C@]2(C)PCCS2)ON=C(F)S1  159  -64
C/N=C(\F)CS.FC1N=CCN1>>C=N[C@](F)(CS)[C@H]1CN[C@@H](F)N1  154  -65
C=CCCSS.NN=C=CCO>>N/N=C(\C=C\O)CCCCSS  134  -189
C=C1CCCS1.SCCCCl>>SC[C@H](CCl)C[C@H]1CCCS1  385  -86
C=CNC(=O)O.NC1PC12CC2>>C[C@H](NC(=O)O)N[C@H]1PC12CC2  209  -84
N/N=C/CO.OC1COP1>>NN[C@H](CO)P1OC[C@@H]1O  99  -62
CC=C=NCN.CN=C=CN=O>>CC/C(=N/CN)ON=C=C=NC  141  -80
C=C(C)BO.C=C1PC1O>>C[C@H](BO)CCC1=P[C@H]1O  88  -108
CC1(O)N=C1N.CNC#CCBr>>CN=C=C(CBr)[C@]1(N)N[C@]1(C)O  63  -163
NCN=C=O.OC#CC1=NC1>>NCNC(=O)N1C=C1C#CO  195  39
C#CSSSC.N=C1C=COC1>>C=C(Nc1ccoc1)SSSC  116  -188
C=C(N)/C=C/F.CCCN=C=O>>C=C(N)C(CF)C(=O)/N=C/CC  188  -56
C=C=C=C(N)O.S=CC1CC=N1>>C=C=C(C(N)=O)[C@H](S)[C@@H]1CC=N1  14  -243